Easiest reactions found, calculated (electronic energies, gas phase; reactants and products apart)

{
  "reactant": "C=CC(=C(\\F)[SiH2]C)/C(C)=N/N",
  "reactions_kcal_mol": [
    {
      "product": "C=CC1=C(C)N(N)[Si@H](C)[C@H]1F",
      "barrier": 39,
      "reaction_energy": -22,
      "error": 1
    },
    {
      "product": "C=CC1=C(C)N(N)[Si@H](C)[C@@H]1F",
      "barrier": 39,
      "reaction_energy": -22,
      "error": 1
    },
    {
      "product": "C=CC(=C(\\C)NN)/C(F)=[SiH]\\C",
      "barrier": 46,
      "reaction_energy": 36,
      "error": 1,
      "type": "[1,5] hydrogen shift"
    },
    {
      "product": "C.C=C/C([C]N=N)=C(\\F)[SiH2]C",
      "barrier": 82,
      "reaction_energy": 43,
      "error": 1,
      "type": "loss of methane"
    },
    {
      "product": "C.C=CC(=C=NN)/C(F)=[SiH]/C",
      "barrier": 103,
      "reaction_energy": 61,
      "error": 1,
      "type": "loss of methane"
    }
  ]
}

---

{
  "reactant": "CC(P)CF.CN/C(O)=C/O",
  "reactions_kcal_mol": [
    {
      "product": "CN[C@H](O)[C@@H](O)P[C@@H](C)CF",
      "barrier": 46,
      "reaction_energy": -21,
      "error": 2,
      "type": "addition"
    },
    {
      "product": "CN[C@](O)(CO)P[C@@H](C)CF",
      "barrier": 50,
      "reaction_energy": -17,
      "error": 1,
      "type": "addition"
    }
  ]
}